Calculated relative energies of isomers, kcal/mol (gas phase, no zero-point energy; best shapes found; ±0.7 kcal/mol)

CC1(C)CCC(N)(O)C1 < C[C@@H]1C[C@@H](C)[C@](N)(O)C1 < C=CC(N)(O)CC(C)C
0, 1, 19

CCC1CC(CCl)=CC1=N < CCC1=C(NCl)C=C(C)C1 < C=C1C=C(NCl)C(CC)C1
0, 29, 31

NC1(O)CCCCC1=O < C=CCCC(N)(O)C=O < C=CCC[C@@]1(O)N[C@H]1O
0, 28, 50

NC(O)(Br)COc1ccccc1 < O[C@@]1(Br)CO[C@H]2C=CC=C[C@@H]2N1 < NC(O)(Br)COC1=C=CC=CC1
0, 25, 72